Loss of methylamine, calculated reaction energy and barrier (gas phase, electronic energies; products apart; closed-shell steps only)

(reaction energy, barrier; kJ/mol)
- CNC(C)OC(C)C → C=COC(C)C.CN: +94 ± 2, 313 ± 2
- NCC1CCC1 → C1=CCC1.CN: +124 ± 2, 365 ± 9
- CNC(C)(O)C#CO → CC(=O)C#CO.CN: +30 ± 2, 160 ± 2
- CNOC/C=N/OC(=O)C=O → CN.O=C/C=N/OC(=O)C=O: -104 ± 3, 231 ± 3